Calculated relative energies of isomers, kcal/mol (gas phase, electronic energies; best shapes found; machine-learned potential, ±0.8 kcal/mol)

isomer,energy
CC[C@H]1C[C@H](C)CC(=O)CS1,0.0
C/C=C/C(CC)SCC(C)=O,13.8
C/C=C/C(=O)CSC(C)CC,15.8
C=CCC(CC)SCC(C)=O,20.0
CC[C@@H](C[C@H](C)C=C=O)SC,24.7
C=C1C[C@@H](C)C[C@H](CC)SO1,27.4

---

isomer,energy
CC(C)(N)[Si](C)(O)Cl,0.0
CC(N)(Cl)[Si](C)(C)O,25.0
CC(N)(O)[Si](C)(C)Cl,30.5

---

isomer,energy
C[C@H]1O[C@@H](C(F)F)C=C1N(C)C,0.0
CN(C)C(/C=C\C(F)F)CC=O,13.2
C=COC(/C=C/N(C)C)C(F)F,21.8

---

isomer,energy
COC1SCOCN1C,0.0
COC1(S)COCN1C,3.3
COCN(C)COC=S,7.8

---

isomer,energy
C=C(C[SiH3])/P=C/CBCC,0.0
C=C(C[SiH3])P/C=C\BCC,1.0
C=C(C[SiH3])PC1CB1CC,6.8
C=C(C[SiH3])[PH2+]C1C=[B-]1CC,42.8

---

isomer,energy
CC(=O)N/C=C/C(N)CC=O,0.0
C=CO[C@H]1C[C@@H](N)OC(C)=N1,11.7
C=COC(CC=N)NC(C)=O,11.9
C=COC(/C=C/N)NC(C)=O,12.6

---

isomer,energy
N=C=CSCON=C=O,0.0
C#CN/C([O-])=N/[S+]1CO1,1.9
C#CNC(=O)N1OCS1,24.4
C#C/N=C(\[O-])[NH+]1OCS1,50.1

---

isomer,energy
O=CCC(Cl)/C=C\c1cccs1,0.0
O=CCC1C=CS/C1=C\C=C/Cl,14.6
O=CCC1C=CS/C1=C/C=C\Cl,15.2
C=COC(/C=C\Cl)c1cccs1,20.1

---

isomer,energy
C[C@H]1OC[C@@H](/C=C/C#N)O1,0.0
N#CC(/C=C/CO)CC=O,5.8
C=CO[C@H]1CO[C@@H](C#N)C1,10.6
C=COC(/C=C/C#N)CO,17.5
C=CO[C@H]1CO[C@@H]1CC#N,25.6

---

isomer,energy
C[C-](OC1NC1=O)[S+](O)CF,0.0
C[C@@](O)(SCF)[C@]1(OO)C=N1,15.0
C[C@]1(SCF)O[C@@H]2N[C@@]21OO,19.2